Easiest reactions found, calculated (gas phase, no zero-point energy; relative to separate molecules; products apart, ions in contact; machine-learned potential)

Start: CON(C)N=O.OC1=C(S)CN1
- CO/[N+](C)=N/O.OC1=C([S-])CN1: Ea = 0.76 ± 0.04 eV, reaction energy 0.65 ± 0.10 eV

Start: CC(C)O/C(CO)=N\N
- CC(C)[NH2+]/N=C(\[O-])CO: Ea = 2.33 ± 0.09 eV, reaction energy -0.22 ± 0.03 eV

Start: [C]1OC2NN12
- N#COC=N: Ea = 0.16 ± 0.02 eV, reaction energy -4.23 ± 0.02 eV

Start: OC1NC1=C=S
- [NH-]/C(C#[S+])=C/O: Ea = 1.27 ± 0.09 eV, reaction energy 0.82 ± 0.09 eV
- O=CNC#CS: Ea = 1.42 ± 0.02 eV, reaction energy -1.10 ± 0.02 eV
- O/C=[NH+]\C#C[S-]: Ea = 1.45 ± 0.02 eV, reaction energy -0.32 ± 0.02 eV
- NC(=C=S)C=O: Ea = 1.50 ± 0.09 eV, reaction energy -1.55 ± 0.02 eV
- O.S=C=C1C=N1: Ea = 2.64 ± 0.02 eV, reaction energy 1.07 ± 0.02 eV

Start: CC(F)[SiH2]N
- CC[SiH](N)F: Ea = 1.73 ± 0.02 eV, reaction energy -2.67 ± 0.02 eV
- CC(N)[SiH2]F: Ea = 1.91 ± 0.02 eV, reaction energy -1.05 ± 0.02 eV
- C/C=[SiH]\N.F: Ea = 3.19 ± 0.02 eV, reaction energy 1.23 ± 0.02 eV
- CC1N[SiH2]1.F: Ea = 3.20 ± 0.02 eV, reaction energy 1.64 ± 0.02 eV
- CC(F)[SiH]=N.[H][H]: Ea = 3.62 ± 0.02 eV, reaction energy 2.47 ± 0.02 eV

Start: C[C@@]1(O)BOC[C@@H](CC#N)C1
- C[C@]1(BO)C[C@H](CC#N)CO1: Ea = 1.43 ± 0.03 eV, reaction energy -0.10 ± 0.03 eV
- C[C@]12C[C@H](CC#N)COB1O2.[H][H]: Ea = 2.16 ± 0.03 eV, reaction energy 1.39 ± 0.03 eV
- C=C(CC#N)CC(C)(O)BO: Ea = 3.89 ± 0.03 eV, reaction energy 0.34 ± 0.03 eV
- CC(=O)BOCC(C)CC#N: Ea = 3.91 ± 0.03 eV, reaction energy 0.42 ± 0.03 eV
- C[C@@]1(O)BOC[C@@H](C=C=N)C1: Ea = 4.09 ± 0.03 eV, reaction energy 1.21 ± 0.03 eV

Start: C[C@@](N)(S)C#C[C@@H]1C=N1
- C[C@@]([NH3+])([S-])C#C[C@@H]1C=N1: Ea = 1.35 ± 0.03 eV, reaction energy 0.91 ± 0.03 eV
- CC(=N)C#CC1C=N1.S: Ea = 1.69 ± 0.03 eV, reaction energy 0.49 ± 0.03 eV
- CC(N)(S)C#CCC#N: Ea = 1.71 ± 0.09 eV, reaction energy -1.75 ± 0.03 eV
- C[C@]1(N)C#C[C@H]2N[C@H]2S1: Ea = 2.59 ± 0.03 eV, reaction energy 0.20 ± 0.03 eV
- C[C@@]1(N)S/C1=C/[C@@H]1C=N1: Ea = 2.71 ± 0.03 eV, reaction energy -0.56 ± 0.03 eV
- CC(N)(S)C=C=CC#N: Ea = 2.73 ± 0.09 eV, reaction energy -1.92 ± 0.03 eV
- C#CC1C=N1.CC(N)=S: Ea = 2.75 ± 0.03 eV, reaction energy 0.24 ± 0.03 eV
- C.NC(=S)C#CC1C=N1: Ea = 3.36 ± 0.03 eV, reaction energy 0.05 ± 0.03 eV

Start: C#CCS/C=N/NC
- C=C=CN(C=S)NC: Ea = 1.44 ± 0.02 eV, reaction energy -0.35 ± 0.02 eV
- C=C1CSC1/N=N/C: Ea = 1.80 ± 0.02 eV, reaction energy -0.69 ± 0.02 eV
- C=C=C.CNN=C=S: Ea = 2.08 ± 0.02 eV, reaction energy 0.40 ± 0.02 eV
- C#CCS/[C-]=N/[NH2+]C: Ea = 2.14 ± 0.02 eV, reaction energy 1.71 ± 0.02 eV